Calculated reactions, lowest barriers found (gas phase, electronic energies; products apart)

**C=C=N[C@@](C)(S)[C@]1(N)C=C1C**
* CC#N.CC(=S)C1(N)C=C1C, activation energy 98 ± 3 kJ/mol, energy change -46 ± 3 kJ/mol
* C=C(S)C1(N)C=C1C.CC#N, activation energy 147 ± 3 kJ/mol, energy change -20 ± 3 kJ/mol
* C=C=N[C@@]1(C)S[C@@]2(C)C[C@@]12N, activation energy 164 ± 9 kJ/mol, energy change -105 ± 3 kJ/mol
* C=C=NC(C)=S.CC1=C(N)C1, activation energy 165 ± 3 kJ/mol, energy change 80 ± 3 kJ/mol
* C=C=N.CC(=S)C1(N)C=C1C, activation energy 169 ± 3 kJ/mol, energy change 71 ± 3 kJ/mol